Computed reactions and their energies (electronic energies, gas phase; relative to the pair in contact; products in contact; from a machine-learned potential, ±0.4 kcal/mol)

product, reaction energy (kcal/mol)

Reactions of COCCO.[Br-]
CBr.[O-]CCO	+37.6  (substitution at carbon)
CO.[O-]CCBr	+29.2
CC=O.CO.[Br-]	-8.2  (loss of methanol)